Calculated reactions, lowest barriers found (gas phase, no zero-point energy; reactants and products apart; closed-shell steps only)

reaction, barrier, reaction energy (kcal/mol)
C=CCCC(C)(C#N)CN >> C=CCCC(C)=C=N.C=N  57.4 ± 0.7  49.3 ± 0.7
C=CCCC(C)(C#N)CN >> CC1(C#N)CCCCNC1  96.6 ± 0.7  -11.4 ± 0.7
C=CCCC(C)(C#N)CN >> C=CCCC(C)C#N.C=N  102.6 ± 0.7  21.8 ± 0.7
C=CCCC(C)(C#N)CN >> N=C1C[C@H]2CC[C@]1(CN)C2  131.9 ± 0.7  -13.6 ± 0.7
CC(F)C1=CCON1 >> C=C/C(=[NH+]\[O-])C(C)F  33.1 ± 0.6  2.0 ± 0.6
CC(F)C1=CCON1 >> CC(F)C(=N)CC=O  37.7 ± 2.1  -40.9 ± 0.6
CC(F)C1=CCON1 >> C=CC1=CCON1.F  63.1 ± 0.6  12.5 ± 0.6
C=C(N)/C=C(/CC)NN >> CCC(/C=C(\C)N)=N\N  18.9 ± 0.6  -10.1 ± 0.6
C[C@H]1[C@@H](N)N2OC[C@]12O >> C=O.C[C@@H]1C(O)=N[C@@H]1N  36.4 ± 2.1  -30.8 ± 0.6
C[C@H]1[C@@H](N)N2OC[C@]12O >> C[C@@H]1C(=O)CON[C@@H]1N  47.0 ± 0.6  -29.5 ± 0.6
C=C(O)SC=O.PCC(P)=S >> O=CSC(=O)CC(P)(S)CP  17.2 ± 0.8  -28.6 ± 0.8
C=C(O)SC=O.PCC(P)=S >> CC(O)(SC=O)SC(=P)CP  24.9 ± 0.8  -19.8 ± 0.8
N=C=C=CN.O=C1[C@]23C=C[C@]12O3 >> N#C/C(=C/N)O[C@H]1[C@]23C=C[C@]12O3  31.8 ± 0.9  -45.9 ± 0.9
CC(F)ON(C)C >> C=CON(C)C.F  53.1 ± 0.5  22.4 ± 0.5
CC(F)ON(C)C >> C=NC.CC(O)F  56.5 ± 0.5  -15.7 ± 0.5
CC(F)ON(C)C >> C=NC.CC=O.F  56.7 ± 0.5  -3.9 ± 0.5
CC(F)ON(C)C >> CC(=O)F.CNC  56.9 ± 2.1  -30.9 ± 0.5
CC(F)ON(C)C >> C=CF.CN(C)O  79.9 ± 0.5  29.6 ± 0.5
O=C(CF)C1CCOC1 >> C1=COCC1.O=CCF  63.0 ± 0.6  27.5 ± 0.6
O=C(CF)C1CCOC1 >> C=C(CCO)C(=O)CF  70.3 ± 0.6  8.4 ± 0.6
O=C(CF)C1CCOC1 >> O/C(=C/F)C1CCOC1  70.7 ± 0.7  10.4 ± 0.6
O=C(CF)C1CCOC1 >> O/C(CF)=C1/CCOC1  71.7 ± 0.6  9.0 ± 0.6
O=C(CF)C1CCOC1 >> C=O.FCC1=CCCO1  85.1 ± 0.7  29.3 ± 0.6
O=C(CF)C1CCOC1 >> CCC(C=O)C(=O)CF  90.9 ± 2.1  -2.0 ± 0.6